Loss of ethylene, calculated (gas phase, no zero-point energy; products apart; closed-shell steps only)

(barrier, reaction energy; kJ/mol)
CCC1(F)C=C(Cl)C1=O → C=C.O=C1C(F)=CC1Cl: 296 ± 3, 134 ± 3
CCC(C)=C=C(C)C(=O)Cl → C=C.CC#CC(C)C(=O)Cl: 257 ± 3, 139 ± 3
CCN=C=N → C=C.N#CN: 209 ± 2, 71 ± 2
CCCN=C=N → C=C.C=NC=N: 277 ± 2, 146 ± 2
CCOC(=O)C(=O)NOC → C=C.CONC(=O)C(=O)O: 224 ± 3, 81 ± 3
C/C=C/P(F)CC → C=C.CC/C=P/F: 230 ± 2, 126 ± 2
CCO/C(=C/O)SCOC → C=C.COCSC(=O)CO: 186 ± 3, 15 ± 3
CCOC(=O)/C=N/C → C/N=C/C(=O)O.C=C: 224 ± 2, 65 ± 2
CCB(S)CN → C=C.NCBS: 173 ± 2, 150 ± 2
CCC/C=C(/O)CO → C=C.C=CC(O)CO: 267 ± 1, 123 ± 1